[1,6] hydrogen shift, calculated reaction energy (electronic energies, gas phase; closed-shell steps only)

(reaction energy; eV)
CC(=O)NC(Cl)C[S-] → C=C([O-])NC(Cl)CS: 1.34 ± 0.02
CCC(=N)C(Cl)=C=CO → CCC(=[NH2+])C(Cl)=C=C[O-]: 0.71 ± 0.03
NOC1=CCC=C=N1 → NOC1=N[C]C=CC1: 0.09 ± 0.02
CC(=O)CC(Cl)C[S-] → C=C([O-])CC(Cl)CS: 0.79 ± 0.02
C=CO/C(C=C)=C/NC → C=C[C-](/C=N/C)/[O+]=C\C: 1.29 ± 0.09
CC#CC(Cl)C[S-] → [CH2-]C#CC(Cl)CS: 1.17 ± 0.02